Calculated reactions and barriers (gas phase, no zero-point energy; relative to the pair in contact; products in contact; machine-learned potential, ±3 kJ/mol)

C=[N+]([O-])[O-:4].O=C=[N:2][CH2:1][NH2:3] → C=[N+]([O-])[OH:4].[CH2:1]=[NH:3].[O-]C#[N:2] (fragmentation): broken C1–N2, N3–H5; formed H5–O4; barrier 67 kJ/mol; ΔE +12 kJ/mol